Computed reactions, easiest found (electronic energies, gas phase; products apart; closed-shell steps only)

Reactions of C/C(F)=C/N(C)C(C)O

| product | barrier (kJ/mol) | reaction energy (kJ/mol) | kind |
|---|---|---|---|
| C/N=C/C(C)F.CC=O | 179 ± 3 | 39 ± 3 | loss of acetaldehyde |
| CC=O.CN/C=C(/C)F | 180 ± 3 | 53 ± 3 | loss of acetaldehyde |
| C/N=C\C(C)F.C=CO | 260 ± 3 | 96 ± 3 |  |
| C=C=CN(C)C(C)O.F | 308 ± 3 | 113 ± 3 | loss of hydrogen fluoride |
| C.C/C(F)=C/N(C)C=O | 321 ± 3 | -17 ± 3 | loss of methane |

* * *

Reactions of O=C(Br)/N=C1\CO1

| product | barrier (kJ/mol) | reaction energy (kJ/mol) | kind |
|---|---|---|---|
| O=C=NC(=O)CBr | 28 ± 2 | -183 ± 2 |  |

* * *

Reactions of C=C(C=O)/C(NS)=C(\N)O

| product | barrier (kJ/mol) | reaction energy (kJ/mol) | kind |
|---|---|---|---|
| C=C(C=O)C(=N)C(N)=O.S | 84 ± 3 | -54 ± 3 | loss of hydrogen sulfide |
| C/C(C=O)=C(/NS)C(=N)O | 159 ± 3 | -31 ± 3 | [1,5] hydrogen shift |

* * *

Reactions of C=C(C)C1=C(N)CN1

| product | barrier (kJ/mol) | reaction energy (kJ/mol) | kind |
|---|---|---|---|
| CC(C)=C1NCC1=N | 129 ± 2 | -33 ± 2 | [1,5] hydrogen shift |
| C=C(C)C(=N)C(=C)N | 129 ± 2 | -83 ± 2 | ring opening |
| C=C(C)C1=NCC1N | 310 ± 2 | -26 ± 2 |  |
| C=C(C)C(=C=N)NC | 404 ± 2 | 12 ± 2 |  |

* * *

Reactions of CC(=O)C(C)P1CO1

| product | barrier (kJ/mol) | reaction energy (kJ/mol) | kind |
|---|---|---|---|
| CC(=O)/C(C)=P/CO | 232 ± 2 | 42 ± 2 |  |
| CC(=O)C(C)PC=O | 262 ± 9 | -1 ± 2 |  |
| C/C(O)=C(\C)P1CO1 | 263 ± 2 | 31 ± 2 | [1,3] hydrogen shift |
| C=CP1CO1.CC=O | 358 ± 2 | 133 ± 2 | loss of acetaldehyde |

* * *

Reactions of N=C1C2OP12

| product | barrier (kJ/mol) | reaction energy (kJ/mol) | kind |
|---|---|---|---|
| N=C=PC=O | 92 ± 8 | -117 ± 2 |  |
| N=C1[C]OP1 | 184 ± 2 | 100 ± 1 |  |
| N#CP1CO1 | 247 ± 2 | -165 ± 1 |  |

* * *

Reactions of CCCC(C)OC(O)=C=NC

| product | barrier (kJ/mol) | reaction energy (kJ/mol) | kind |
|---|---|---|---|
| CCCC(C)OC(=O)/C=N/C | 114 ± 3 | -183 ± 3 | [1,3] hydrogen shift |
| C/N=C\C(=O)O.C=CCCC | 143 ± 3 | -92 ± 3 |  |
| C=NC#CO.CCCC(C)O | 294 ± 3 | 127 ± 3 |  |

* * *

Reactions of CNC(=O)/C(=C/C(O)F)N=O

| product | barrier (kJ/mol) | reaction energy (kJ/mol) | kind |
|---|---|---|---|
| CNC(=O)C(/C=C(/O)F)=N/O | 137 ± 3 | -74 ± 3 | [1,5] hydrogen shift |
| CNC(=O)/C(=C/C=O)N=O.F | 192 ± 3 | 56 ± 3 | loss of hydrogen fluoride |
| C/N=C(O)\C(=C\C(O)F)N=O | 228 ± 3 | 69 ± 3 | [1,3] hydrogen shift |
| C=N.O=C1ON=C1CC(O)F | 250 ± 3 | 80 ± 3 |  |